Calculated relative energies of isomers, kcal/mol (electronic energies, gas phase; best shapes found; ±0.6 kcal/mol)

COCC/C(C)=N/C#N < C=C(CCOC)NC#N < C=C(CCOC)N=C=N < COCCC1=NC(=N)C1 < CO[C@@H]1C[C@]1(C)N=C=N
0.0, 4.1, 11.9, 18.8, 19.7

CCC(CCCN)C(=O)SC < CC[C@@H]1CCCN[C@@]1(O)SC < CCCCCC/N=C(\O)SC < C=CC[C@@H](CC)[C@](N)(O)SC < C=NC(O)(SC)C(CC)CC
0.0, 0.7, 10.3, 17.7, 20.9

N/C=C\C1=NC=CCC1 < N=C/C=C1/CCCC=N1 < N=C/C=C1\CCCC=N1 < NC=C=C1CCCC=N1 < N[C]/C=C1/CCCC=N1 < [NH-]C=C=C1CCCC=[NH+]1
0.0, 6.3, 8.0, 28.0, 42.2, 61.6

CS[C@@H]1NS[C@@H](C)N1N < C=CN(N)C(NS)SC < C=CN(N)C(S)NSC
0.0, 13.3, 16.5